Loss of ketene: 6 computed examples (gas phase, electronic energies; closed-shell steps only; from a machine-learned potential, ±0.6 kcal/mol)

barrier in kcal/mol
CNC(C=O)C(C)=O | C=C=O.CN/C=C/O | 53.9
CC(=O)C/C=C\CS | C=C=O.C=CCCS | 71.4
CC(=O)N/C=C\CS | C=C=O.N=CCCS | 87.2
C#COC1CNOC1 | C1=CONC1.C=C=O | 31.7
CCC(Cl)(Cl)C(C)=O | C=C=O.CCC(Cl)Cl | 91.5
CC(=O)O/C=C/CS | C=C=O.O=CCCS | 68.6